Easiest reactions found, calculated (gas phase, electronic energies; relative to separate molecules; products apart, ions in contact; closed-shell steps only; machine-learned potential)

reaction, barrier, reaction energy (kJ/mol)
CCOC1=C(O)CC(O)=C1>>CCOC1=CC(O)=CC1O  167 ± 2  -2 ± 2
CCOC1=C(O)CC(O)=C1>>CCOC1=CC(O)C=C1O  171 ± 2  -10 ± 2
CCOC1=C(O)CC(O)=C1>>CCC1(O)CC(O)=CC1=O  206 ± 9  -133 ± 2
CCOC1=C(O)CC(O)=C1>>CCOC1=C(O)CC(=O)C1  263 ± 2  -57 ± 2
CCOC1=C(O)CC(O)=C1>>C=C(O)/C(=C\C=O)OCC  281 ± 2  19 ± 2
CCOC1=C(O)CC(O)=C1>>CCOC1=CC(=O)CC1O  308 ± 2  -88 ± 2
CC1=CN=NC1.NCCC1CN1>>CC1=C[N-]NC1.[NH2+]=CCC1CN1  178 ± 9  153 ± 9
CC1=CN=NC1.NCCC1CN1>>C[C@@H]1C=NN([C@@]2(CCN)CN2)C1  258 ± 4  -86 ± 4
CC1=CN=NC1.NCCC1CN1>>C=[N+]=CCCN.CC1=CN[N-]C1  306 ± 9  128 ± 9
CSB/N=C\C=C/F>>CSB=N/C=C\CF  149 ± 2  0 ± 2
CSB/N=C\C=C/F>>CSB=N[C@@H]1C[C@@H]1F  299 ± 9  58 ± 2
CN(S)[C@@]12C[C@@H]1CO2>>C=CCC(=O)N(C)S  107 ± 2  -187 ± 2
CN(S)[C@@]12C[C@@H]1CO2>>C=CCO[C]N(C)S  175 ± 2  38 ± 2
CN(S)[C@@]12C[C@@H]1CO2>>C/N=C1\CC1COS  282 ± 3  23 ± 2
CC/C(O)=C(/C)C(C)(C)SC>>C=S.CCC(O)C(C)=C(C)C  187 ± 3  116 ± 3
CC/C(O)=C(/C)C(C)(C)SC>>CCC(=O)C(C)C(C)(C)SC  242 ± 3  -61 ± 3
CC/C(O)=C(/C)C(C)(C)SC>>C=C(C)/C(C)=C(/O)CC.CS  243 ± 9  75 ± 3
CC/C(O)=C(/C)C(C)(C)SC>>C/C=C(/O)C(C)=C(C)C.CS  247 ± 3  71 ± 3
CC/C(O)=C(/C)C(C)(C)SC>>CC[C@@]1(O)CSC(C)(C)[C@H]1C  367 ± 3  -87 ± 3
CC/C(O)=C(/C)C(C)(C)SC>>CC.CSC(C)(C)C(C)=C=O  375 ± 3  47 ± 3
C=C=C(/C=N/C)N(C)C(C)C>>C#C/C(=C\NC)N(C)C(C)C  203 ± 3  18 ± 3
C=C=C(/C=N/C)N(C)C(C)C>>C=CC.C=CC(/C=N/C)=N\C  214 ± 3  16 ± 3
C=C=C(/C=N/C)N(C)C(C)C>>C=C=C1[C@@H](NC)C[C@H](C)N1C  399 ± 3  -54 ± 3
COC1(C)CCCOC1>>C=C1CCCOC1.CO  287 ± 2  81 ± 2
COC1(C)CCCOC1>>CC1=COCCC1.CO  309 ± 2  56 ± 2
COC1(C)CCCOC1>>C=CCC(C)(CO)OC  345 ± 2  51 ± 2
COC1(C)CCCOC1>>CCCC(C)(C=O)OC  375 ± 9  7 ± 2
COC1(C)CCCOC1>>COC(C)(C)CCC=O  381 ± 8  0 ± 2
COC1(C)CCCOC1>>C=O.CC1CCCOC1  391 ± 8  48 ± 2
COC1(C)CCCOC1>>COC1(CO)CCCC1  456 ± 9  -14 ± 2
COC1(C)CCCOC1>>CCCO/C=C(/C)OC  515 ± 2  80 ± 2
FC/N=C\Br.Sc1c[nH]oss1>>FCN[C@@H](Br)[C@@H]1NOSSC1=S  65 ± 4  -91 ± 4
FC/N=C\Br.Sc1c[nH]oss1>>Br.FC/N=C\Sc1c[nH]oss1  144 ± 4  -4 ± 4